Calculated reactions, lowest barriers found (gas phase, no zero-point energy; products apart; from a machine-learned potential, ±2 kJ/mol)

C[C@H](N)[C@H](C)C(N)=O

| product | barrier (kJ/mol) | reaction energy (kJ/mol) |
|---|---|---|
| C[C@H](N)[C@H](C)C(=N)O | 199 | 60 |
| C/C=C(\N)O.CC=N | 222 | 189 |
| C/C(=C(\N)O)C(C)N | 230 | 91 |
| C=CC(C)C(N)=O.N | 323 | 80 |